Calculated reaction energies (gas phase, electronic energies; products apart)

# CC#CPCC(C)=O
* CC1=C=PCC(C)O1, reaction energy 19.0 ± 0.6 kcal/mol
* CC1=C=PCC1(C)O, reaction energy 32.6 ± 2.1 kcal/mol
* CC=C=PCC(C)=O, reaction energy -1.3 ± 0.6 kcal/mol
* CC#CP1CC(C)O1, reaction energy -0.2 ± 0.6 kcal/mol
* C=C(O)CPC#CC, reaction energy 12.0 ± 0.6 kcal/mol
* C#CC.CC(=O)C=P, reaction energy 32.1 ± 0.6 kcal/mol

---

# OCCPOC(F)(F)F
* C=C.OPOC(F)(F)F, reaction energy 3.1 ± 0.6 kcal/mol
* O=C(F)F.OCCPF, reaction energy 4.2 ± 0.6 kcal/mol
* C=CPOC(F)(F)F.O, reaction energy 13.7 ± 0.6 kcal/mol
* OC(F)(F)F.OCC=P, reaction energy 30.9 ± 0.6 kcal/mol
* C=POC(F)(F)F.CO, reaction energy 22.6 ± 0.6 kcal/mol
* C=O.CPOC(F)(F)F, reaction energy 17.5 ± 0.6 kcal/mol

---

# Cc1ccc(CPCN)cc1
* C=PCc1ccc(C)cc1.N, reaction energy 14.4 ± 0.8 kcal/mol
* C=N.Cc1ccc(CP)cc1, reaction energy 24.8 ± 0.8 kcal/mol

---

# C=CCCPCC(C)=O
* C=CCCP1CC1(C)O, reaction energy 15.0 ± 0.6 kcal/mol
* CC(=O)CP1CCCC1, reaction energy -23.4 ± 0.6 kcal/mol
* C=CCCP=C.CC=O, reaction energy 31.4 ± 0.6 kcal/mol

---

# C=CCPC
* C=CC.C=P, reaction energy 28.9 ± 0.3 kcal/mol
* CC1CP1C, reaction energy -4.3 ± 0.3 kcal/mol
* CP1CCC1, reaction energy -4.5 ± 0.3 kcal/mol
* C/C=C\PC, reaction energy -0.5 ± 0.3 kcal/mol
* C1CCPC1, reaction energy -16.5 ± 0.3 kcal/mol
* CC1CPC1, reaction energy -2.2 ± 0.3 kcal/mol

---

# PCOc1ccccc1
* C=P.O=C1C=CC=CC1, reaction energy 31.6 ± 0.6 kcal/mol
* C=P.Oc1ccccc1, reaction energy 12.8 ± 0.6 kcal/mol
* C1=C[C@@H]2OCP[C@H]2C=C1, reaction energy 18.1 ± 0.6 kcal/mol
* C1=CC2PCOC2=CC1, reaction energy 11.6 ± 0.7 kcal/mol
* PCOC1=C=CC=CC1, reaction energy 71.4 ± 0.7 kcal/mol